Calculated reactions, lowest barriers found (electronic energies, gas phase; reactants and products apart; closed-shell steps only; from a machine-learned potential)

From CN1CCC1=S.CS/C=C1/CS1
- CS[C@H](SC1=CCN1C)[C@H]1CS1: Ea = 37.3 ± 0.8 kcal/mol, energy change -3.5 ± 0.9 kcal/mol  (addition)
- CS[C@H](S[C@H]1CCN1C)C1=CS1: Ea = 55.8 ± 0.8 kcal/mol, energy change 25.0 ± 0.9 kcal/mol  (addition)

---

From CC[C@H](N)[C@H](C)[C@@H](CO)[SiH2]Br
- C=C([SiH2]Br)[C@@H](C)[C@@H](N)CC.O: Ea = 56.8 ± 0.8 kcal/mol, energy change 11.0 ± 0.8 kcal/mol  (loss of water)
- C/C=C/N.CCC(CO)[SiH2]Br: Ea = 107.5 ± 2.2 kcal/mol, energy change 22.9 ± 0.8 kcal/mol

---

From Cc1[nH]c(=O)sc1Cl
- Cc1nc(O)sc1Cl: Ea = 49.6 ± 0.6 kcal/mol, energy change 8.0 ± 0.6 kcal/mol  ([1,3] hydrogen shift)
- C/C(N=C=O)=C(/S)Cl: Ea = 63.9 ± 0.6 kcal/mol, energy change 19.6 ± 0.6 kcal/mol
- CC(N=C=O)C(=S)Cl: Ea = 69.5 ± 0.6 kcal/mol, energy change 17.6 ± 0.6 kcal/mol
- C/C(=N/C=O)C(=S)Cl: Ea = 75.4 ± 0.6 kcal/mol, energy change 35.0 ± 0.6 kcal/mol

---

From C=C(C)C(N)/C=N/O
- C=C(C)C(N)C#N.O: Ea = 61.0 ± 0.6 kcal/mol, energy change -30.6 ± 0.6 kcal/mol  (loss of water)
- C=C1C[C@H](NO)[C@H]1N: Ea = 62.1 ± 0.6 kcal/mol, energy change 17.0 ± 0.6 kcal/mol
- C=C1CN(O)CC1N: Ea = 66.7 ± 2.1 kcal/mol, energy change 2.0 ± 0.6 kcal/mol
- C=C=C.N/C=C/NO: Ea = 73.6 ± 0.6 kcal/mol, energy change 49.9 ± 0.6 kcal/mol